Computed reactions, easiest found (electronic energies, gas phase; reactants and products apart; closed-shell steps only)

reaction, barrier, reaction energy (kJ/mol)
CC(=O)CC1=CC1.CO -> COC(C)(O)CC1=CC1 | 138 ± 2 | -53 ± 2
C1=C(c2ccco2)C1.CO -> CO[C@@H]1C[C@H]1c1ccco1 | 176 ± 2 | -160 ± 2
C1=C(c2ccco2)C1.CO -> OCC1(c2ccco2)CC1 | 183 ± 9 | -202 ± 2
C1=C(c2ccco2)C1.CO -> COC1C=C(C2=CC2)OC1 | 247 ± 3 | 7 ± 2
C1=C(c2ccco2)C1.CO -> CO[C@@H]1C=CO[C@H]1C1=CC1 | 261 ± 2 | 25 ± 2
C1=C(c2ccco2)C1.CO -> OCC1C/C1=C1/CC=CO1 | 279 ± 2 | -89 ± 2
C1=C(c2ccco2)C1.CO -> OC[C@@H]1C=C[C@@H](C2=CC2)O1 | 303 ± 2 | -9 ± 2
C1=C(c2ccco2)C1.CO -> OCC1C/C1=C1\CC=CO1 | 352 ± 2 | -95 ± 2
C1=CC1.CN=[N+]=[N-] -> CN1N=N[C@@H]2C[C@@H]21 | 54 ± 2 | -222 ± 2
C1=CC1.CN=[N+]=[N-] -> C=C/C=N/N=N/C | 124 ± 2 | -207 ± 2
C1=CC1.CN=[N+]=[N-] -> C/N=[N+](\[NH-])C1C=C1 | 179 ± 2 | -12 ± 2
C1=CC1.CN=[N+]=[N-] -> C/N=N\N1[C@@H]2C[C@@H]21 | 180 ± 9 | -2 ± 2
CN=[N+]=[N-].O=CC1=CC1 -> CN1N=N[C@@H]2C[C@@]21C=O | 41 ± 3 | -226 ± 3
CN=[N+]=[N-].O=CC1=CC1 -> CN1N=N[C@@]2(C=O)C[C@@H]12 | 42 ± 3 | -230 ± 3
CN=[N+]=[N-].O=CC1=CC1 -> CN1[C@@H]2C[C@@]21C=O.N#N | 85 ± 3 | -270 ± 3
CN=[N+]=[N-].O=CC1=CC1 -> CN1N=NOC1C1=CC1 | 95 ± 3 | 16 ± 3
CN=[N+]=[N-].O=CC1=CC1 -> C=C/C(C=O)=N/N=N/C | 158 ± 3 | -178 ± 3
C1=CC1.COO -> COOC1CC1 | 175 ± 1 | -190 ± 1
C=COC.CC(=O)C1=CC1 -> C=COCC1C/C1=C(\C)O | 253 ± 2 | -142 ± 2